Loss of ethylene, calculated (electronic energies, gas phase; products apart; closed-shell steps only; ±1.8 kJ/mol)

reaction energy, barrier in kJ/mol
CCSC(=N)CC → C=C.CCC(N)=S: 70, 200
CCO/C(=C/CO)CN → C=C.NCC(=O)CCO: 25, 220
C=C=C(CC)C1=CC1 → C=C.CC#CC1=CC1: 109, 240
C/C=C(\C)C(C=N)CC → C/C=C(C)/C=C\N.C=C: 109, 240
CCC(/C=C/O)CO → C=C.OC/C=C/CO: 127, 273
C=CC(O)(C=O)OC → C=C.COC(=O)C=O: 22, 355